Calculated reactions, lowest barriers found (gas phase, no zero-point energy; products apart; closed-shell steps only)

CNCOCC#COCO

| product | reaction energy (kJ/mol) | barrier (kJ/mol) | kind |
|---|---|---|---|
| C=O.CNCOCC=C=O | -62 ± 3 | 111 ± 3 | loss of formaldehyde |
| C=O.CNCOCC#CO | 73 ± 3 | 211 ± 3 | loss of formaldehyde |

---

CCOCN=S

| product | reaction energy (kJ/mol) | barrier (kJ/mol) | kind |
|---|---|---|---|
| C=NS.CC=O | -38 ± 9 | 125 ± 9 | loss of acetaldehyde |
| CCO/C=[NH+]/[S-] | -61 ± 9 | 185 ± 9 | [1,2] hydrogen shift |
| CCO/C=N/S | -111 ± 9 | 191 ± 9 | [1,3] hydrogen shift |
| C=NSOCC | -61 ± 9 | 206 ± 9 | [1,3] shift of a group |
| C=C.OCN=S | 66 ± 9 | 299 ± 9 | loss of ethylene |

---

COC1CN=N[B-]1(Cl)C(N)=[OH+]

| product | reaction energy (kJ/mol) | barrier (kJ/mol) | kind |
|---|---|---|---|
| COC1CN=[NH+][B-]1(Cl)C(=N)O | 16 ± 3 | 260 ± 3 |  |

---

C[C@@](Cl)(N=O)[C@]12C=NN1CC2

| product | reaction energy (kJ/mol) | barrier (kJ/mol) | kind |
|---|---|---|---|
| C#N.CC(Cl)(N=O)C1=NCC1 | -81 ± 3 | 152 ± 9 | retro-[2+2] cycloaddition |
| C=C(Cl)C12C=NN1CC2.N=O | 120 ± 3 | 220 ± 3 |  |
| C=C(N=O)C12C=NN1CC2.Cl | 68 ± 3 | 261 ± 9 | loss of hydrogen chloride |
| C=C.CC(Cl)(N=O)C1=CN=N1 | 238 ± 3 | 268 ± 3 | retro-[4+2] cycloaddition |
| C=C[C@@]1([C@](C)(Cl)N=O)CN=N1 | -21 ± 3 | 272 ± 3 |  |

---

C/C=C/C(=[NH2+])OC(C)(C)C

| product | reaction energy (kJ/mol) | barrier (kJ/mol) | kind |
|---|---|---|---|
| C/C=C/C(=[NH2+])OCC(C)C | 15 ± 3 | 173 ± 3 |  |

---

BCC(=N)C(=S)C#C

| product | reaction energy (kJ/mol) | barrier (kJ/mol) | kind |
|---|---|---|---|
| N=C1CBC=C=C1S | -35 ± 2 | 184 ± 3 |  |

---

O=C=C(C#CF)C(=O)N=O

| product | reaction energy (kJ/mol) | barrier (kJ/mol) | kind |
|---|---|---|---|
| O=NC1=C(C#CF)C(=O)O1 | 76 ± 9 | 99 ± 9 | ring closure (ring of 4) |

---

CC(=C=C=S)C1CN1N

| product | reaction energy (kJ/mol) | barrier (kJ/mol) | kind |
|---|---|---|---|
| C/C(C#C[S-])=C/CN=[NH2+] | -4 ± 3 | 8 ± 3 | ring opening |
| CC1=C=C([S-])CC1N=[NH2+] | 62 ± 9 | 183 ± 9 | [1,5] shift of a group |
| C/C(C#C[S-])=C1/CN1[NH3+] | 211 ± 3 | 239 ± 3 | [1,3] hydrogen shift |
| C[C@@H]1C#CSNN2C[C@H]12 | 110 ± 3 | 260 ± 3 |  |